Isomers by computed energy, eV (gas phase, no zero-point energy; best shapes found; ±0.03 eV)

| isomer | energy |
|---|---|
| FC1=C(S)CCC1[SiH3] | 0.00 |
| F[C@@H]1C(=S)CC[C@H]1[SiH3] | 0.03 |
| C=C([SiH3])C(F)C(=C)S | 0.79 |
| F/C=C(/S)CCC=[SiH2] | 1.65 |

---

| isomer | energy |
|---|---|
| CCN1C=NC(CP)=C(S)C1 | 0.00 |
| CCN1CN=C(CP)[C@@H]2S[C@@H]21 | 0.37 |
| CCN1CN=C(CP)C(=S)C1 | 0.46 |
| CCN1CN/C(=C\P)C(=S)C1 | 0.65 |
| C=NC(CP)C(=S)C/N=C\C | 1.34 |
| CCN1CC([S-])=C=[N+](PC)C1 | 1.85 |
| CCN1CC(=S)C23C[PH2]2N3C1 | 2.38 |

---

| isomer | energy |
|---|---|
| CC(=O)CC(N)/C=N\CCl | 0.00 |
| CC(=O)CN(/C=C/N)CCl | 0.11 |
| C=C(C)ON(/C=C/N)CCl | 2.04 |
| C=C(C)ON(CCl)CC=N | 2.06 |

---

| isomer | energy |
|---|---|
| CBN(N=N)C(C)=O | 0.00 |
| CC(=O)N1[BH2-]C[NH+]=N1 | 0.28 |
| C[BH2-]N([N+]#N)C(C)=O | 1.14 |